Calculated reaction path (gas phase, no zero-point energy; ±0.6 kcal/mol)

CC(N)=C=C(CO)PS → C/C(N)=C\C(CO)=P\S ([1,3] hydrogen shift)

19
reactant, positions in Å
C -0.5 1.1 -2.3
C -0.0 -0.2 -1.6
N 0.2 -1.3 -2.5
C 0.1 -0.3 -0.3
C 0.2 -0.5 1.0
C -1.0 -1.0 1.8
O -0.7 -1.1 3.2
P 1.7 -0.2 1.8
S 1.3 1.6 3.0
H -1.4 0.9 -2.9
H 0.3 1.5 -2.9
H -0.7 1.8 -1.5
H 0.7 -0.9 -3.4
H 0.7 -2.0 -2.1
H -1.8 -0.3 1.7
H -1.4 -1.9 1.5
H -0.5 -0.3 3.6
H 2.3 0.5 0.8
H 0.7 2.3 2.0

19
transition state, 34.8 kcal/mol above the reactant
C -0.8 0.6 -2.0
C 0.2 -0.4 -1.5
N 0.8 -1.2 -2.5
C 0.5 -0.5 -0.2
C 0.2 -0.4 1.1
C -1.2 -0.5 1.7
O -1.2 -0.6 3.1
P 1.7 -0.2 1.9
S 1.6 1.5 3.1
H -1.6 0.1 -2.6
H -0.3 1.3 -2.7
H -1.3 1.1 -1.2
H 0.9 -0.7 -3.4
H 1.6 -1.7 -2.2
H -1.8 0.3 1.4
H -1.7 -1.4 1.3
H -0.7 0.1 3.4
H 1.9 -0.3 0.2
H 1.0 2.3 2.2

19
product, -14.5 kcal/mol relative to the reactant
C -0.9 0.2 -1.8
C 0.3 -0.6 -1.5
N 0.6 -1.5 -2.5
C 0.9 -0.7 -0.3
C 0.6 0.0 1.0
C -0.9 0.3 1.3
O -1.3 -0.4 2.5
P 1.9 0.3 1.9
S 1.2 1.3 3.7
H -1.9 -0.4 -1.7
H -0.8 0.6 -2.8
H -1.0 1.1 -1.2
H 0.5 -1.1 -3.4
H 1.5 -1.9 -2.4
H -1.0 1.4 1.4
H -1.5 -0.1 0.6
H -0.7 -0.1 3.2
H 1.9 -1.2 -0.3
H 0.4 2.3 3.0

Changing bonds at start, saddle and product (Å; atoms numbered as listed): P8–H18 1.41, 1.66, 2.71; C4–H18 2.64, 1.50, 1.09


CCC(F)C(C)(C)N → C/C=C\C(C)(C)N.F (loss of hydrogen fluoride)

22
reactant, positions in Å
C -0.3 2.5 -0.1
C 0.9 1.6 -0.4
C 0.9 0.3 0.4
F 2.2 -0.3 0.2
C -0.1 -0.8 0.1
C 0.3 -2.1 0.7
C -0.3 -1.0 -1.4
N -1.4 -0.3 0.7
H -0.2 3.4 -0.7
H -1.2 2.0 -0.5
H -0.4 2.7 0.9
H 1.8 2.1 -0.1
H 1.0 1.3 -1.4
H 0.9 0.5 1.5
H 0.5 -2.0 1.8
H -0.5 -2.9 0.6
H 1.2 -2.5 0.3
H 0.6 -1.2 -1.9
H -1.0 -1.8 -1.6
H -0.8 -0.1 -1.8
H -1.4 -0.4 1.7
H -2.2 -0.9 0.4

22
transition state, 62.9 kcal/mol above the reactant
C -0.3 2.4 -0.7
C 0.8 1.7 -0.1
C 0.8 0.4 0.4
F 2.1 -0.3 -1.0
C -0.2 -0.7 0.3
C 0.4 -2.0 0.9
C -0.7 -1.0 -1.1
N -1.3 -0.2 1.1
H 0.0 3.3 -1.2
H -0.8 1.7 -1.5
H -1.1 2.7 -0.0
H 1.5 2.3 0.5
H 1.6 1.0 -0.8
H 1.6 0.1 1.1
H 0.7 -1.9 1.9
H -0.4 -2.8 0.8
H 1.2 -2.3 0.3
H 0.2 -1.2 -1.8
H -1.4 -1.8 -1.1
H -1.2 -0.1 -1.5
H -1.2 -0.4 2.1
H -2.2 -0.7 0.8

22
product, +9.9 kcal/mol relative to the reactant
C -0.4 2.4 -0.2
C 0.7 1.6 0.3
C 0.8 0.3 0.5
F 2.3 0.8 -2.2
C -0.2 -0.8 0.3
C 0.2 -2.1 1.0
C -0.4 -1.0 -1.2
N -1.5 -0.3 0.8
H -0.1 2.9 -1.2
H -1.3 1.8 -0.4
H -0.7 3.2 0.5
H 1.6 2.2 0.6
H 1.9 0.8 -1.4
H 1.7 -0.1 0.9
H 0.3 -1.9 2.0
H -0.5 -2.9 0.8
H 1.2 -2.4 0.6
H 0.5 -1.4 -1.7
H -1.2 -1.8 -1.4
H -0.7 -0.1 -1.7
H -1.5 -0.1 1.8
H -2.2 -1.1 0.7

Bond lengths, start to saddle to product (Å; atoms in order): C2–H13 1.09, 1.27, 2.20; C3–F4 1.40, 2.02, 3.14; F4–H13 2.59, 1.38, 0.93